[1,2] shift of a group: 10 computed examples (gas phase, no zero-point energy; closed-shell steps only; from a machine-learned potential)

reaction energy, barrier in kJ/mol
- B[C@]1(C)NC[C@@H]1C → CC1=[NH+]CC(C)[BH2-]1: -123 ± 2, 34 ± 2
- S=C1CCS1 → [C]1CCSS1: 112 ± 1, 256 ± 9
- C[SiH](C)CC/C(C#N)=C/O → [C-]#[N+]/C(=C\O)CC[SiH](C)C: 95 ± 3, 240 ± 3
- C[C@]1(N)/C(=N\C#N)S[C@@H]1F → CC1(N)[CH-][S+](F)/C1=N/C#N: 197 ± 3, 308 ± 3
- C=NOC#CC#CC → C=[N+]([O-])C#CC#CC: 27 ± 2, 257 ± 3
- CC[C@H]1CO[C@](C)(S)ON1 → CCC1COC(C)(S)[NH+]1[O-]: 55 ± 3, 265 ± 9
- B[C@H]1O[C@@H]1[C@H](C)N → C[C@H](N)[C@@H]1[BH2-]C=[O+]1: 32 ± 2, 103 ± 2
- C/C=C1\BCN1CCO → CC1BCN(CCO)[C]1: 15 ± 3, 254 ± 9
- CC(=O)C(C)(N)C(=O)N(C)S → C[SH+]/N=C(\[O-])C(C)(N)C(C)=O: 79 ± 3, 349 ± 9
- C=C[C@H]1SS[C@H]1C → C=CC1C(C)S1=S: 45 ± 2, 217 ± 9